Isomers by computed energy, eV (gas phase, electronic energies; best shapes found; machine-learned potential, ±0.02 eV)

C/C(N)=C(\O)C=S  0.00
CC(N)C(=O)C=S  0.40
CC(N)C12[CH-][S+]1O2  1.45

C=C(C=O)P(O)F  0.00
OP(F)C1=COC1  1.18
O=C/C(CO)=P/F  1.23

C=C=C1CC(C)N=C1N  0.00
C=C=C(CC=C)C(=N)N  0.79
CC#CCC(C)N=C=N  0.81
C=C=CCC(C)N=C=N  0.97
C=C1C/C1=C(N)\N=C\C  1.69

N=C(Br)C=C=NN  0.00
N/N=C(\N)C#CBr  0.48
[NH-]N=C=CC(=[NH2+])Br  0.54
NN=C=C=C(N)Br  0.79
N=C(Br)C#CNN  0.82

CSCCC=O  0.00
C=CC(O)SC  0.37
CS/C=C/CO  0.39
CS[C@@H]1C[C@H]1O  0.75
CSCC1CO1  0.92

FCNC[C@@H]1C=C[C@H](F)C1  0.00
C/C(=C\C=C\F)CNCF  0.61
C[C@@]1(CNCF)C=C[C@H]1F  1.01